Calculated reactions (gas phase, no zero-point energy; relative to separate molecules; closed-shell steps only; from a machine-learned potential)

From CC1C=C(Cl)N1.SC1=CCC=N1

| product | barrier (kJ/mol) |
|---|---|
| C[C@H]1N[C@]2(Cl)[C@H]1[C@H]1C[C@@H]2C(S)=N1 | 74 ± 4 |
| C[C@H]1N[C@@]2(Cl)[C@@H]1[C@H]1C[C@@H]2N=C1S | 77 ± 4 |
| C[C@H]1N[C@@]2(Cl)[C@@H]1[C@@H]1C[C@H]2N=C1S | 83 ± 4 |
| C[C@H]1N=C(Cl)[C@@H]1N1CCC=C1S | 157 ± 4 |


From C=C1C[C@H](NC)[C@]1(C)F

| product | barrier (kJ/mol) |
|---|---|
| C/N=C/C/C(C)=C(\C)F | 171 ± 3 |
| C=C1CC(NC)C1=C.F | 232 ± 3 |


From C=CCCOOC

| product | barrier (kJ/mol) |
|---|---|
| C=CCC=O.CO | 174 ± 8 |


From BC.COOCCCO

| product | barrier (kJ/mol) |
|---|---|
| CBCOOCCCO.[H][H] | 95 ± 3 |


From CC#C[C@H](C)[C@@H](O)OC

| product | barrier (kJ/mol) |
|---|---|
| CC#CC(C)C=O.CO | 191 ± 2 |
| CC#CCC.COC=O | 357 ± 2 |


From CO/C=N/C(=O)C#N

| product | barrier (kJ/mol) |
|---|---|
| CN(C=O)C(=O)C#N | 219 ± 2 |
| COC(C#N)N=C=O | 219 ± 2 |


From CCC(O)CN(C)CC

| product | barrier (kJ/mol) |
|---|---|
| C=C.CCC(O)CNC | 300 ± 3 |
| CCC=O.CCN(C)C | 384 ± 3 |
| CC.CCN(C)CC=O | 388 ± 3 |


From CN(C)C#CC(S)=C=O

| product | barrier (kJ/mol) |
|---|---|
| CN(C)C=C=C1SC1=O | 177 ± 3 |
| C[N+](C)=C=CC1=C([O-])S1 | 188 ± 3 |
| C=[N+](C)C#C/C(S)=C/[O-] | 281 ± 4 |